Isomers, calculated energies in kJ/mol (gas phase, electronic energies; best shapes found; ±2 kJ/mol)

| isomer | energy |
|---|---|
| CC(F)C(=O)NCCCO | 0 |
| C[C@@H](F)[C@]1(O)NCCCO1 | 38 |
| CC(F)/C(O)=N\CCCO | 82 |

| isomer | energy |
|---|---|
| CCC1(C)N=CCN1 | 0 |
| CC/C(C)=N\CC=N | 57 |
| C/C=C(C)/N=C\CN | 81 |
| C=NC(C)(CC)N=C | 95 |
| CCC1(C)N[C]CN1 | 136 |